Computed reactions and their energies (gas phase, no zero-point energy; products apart; machine-learned potential, ±0.6 kcal/mol)

**CC/C(O)=C/CN=C=O**

| product | reaction energy (kcal/mol) |
|---|---|
| C=CC(=O)CC.N=C=O | 6.6 |
| C=CC(O)(CC)OC#N | 22.0 |
| CCC(=O)CCN=C=O | -11.2 |
| C/C=C(/O)C1CN1C=O | 29.5 |
| CC=C=CCN=C=O.O | 29.8 |